NC(=O)C1CS1 with 11 partners: lowest computed barriers found (gas phase, electronic energies; relative to separate molecules; closed-shell steps only; machine-learned potential, ±0.6 kcal/mol)

barrier and reaction energy in kcal/mol
hydrogen bromide → N[C@](O)(Br)[C@@H]1CS1   9.0   4.8
phosphaethene → CPOC(=N)C1CS1   18.4   -20.8
formonitrile oxide → N[C@]1([C@@H]2CS2)OC=NO1   21.5   -22.9
vinyl alcohol → N[C@](O)(CC=O)[C@H]1CS1   25.4   -8.7
hydrogen fluoride → N[C@](O)(F)[C@@H]1CS1   27.1   1.1
phenol → N[C@](O)([C@H]1CS1)[C@H]1C=CC=CC1=O   33.1   17.2
cyclopentadiene → N[C@]1([C@H]2CS2)O[C@@H]2C=C[C@H]1C2   35.6   8.4
methanethiol → CS[C@](N)(O)[C@@H]1CS1   37.5   2.0
1,3-butadiene → N[C@]1([C@@H]2CS2)CC=CCO1   39.9   -6.2
hydroxylamine → NC(=O)C([S-])C[NH2+]O   40.4   -6.7
imidazole → N[C@](O)([C@H]1CS1)n1ccnc1   40.8   2.5